Isomers by computed energy, kJ/mol (gas phase, no zero-point energy; best shapes found)

isomer,energy
C=C(C)C1=C(F)/C(=C/C)C1,0
C=C(C)/C(C)=C(\F)C#CC,32 ± 3
C=C(C)C(=C)C(F)=C=CC,57 ± 3
CC=C=C(F)C1=C(C)CC1,73 ± 3
C=CC1=C(F)C1(C)C(=C)C,146 ± 3
CC1=C2CC(=C2F)C(C)C1,328 ± 4

isomer,energy
CCCC1=CCC=C1,0
C=CC1CCCC1=C,30 ± 1
C#C[C@@H]1CCC[C@H]1C,78 ± 1
C#CC(C=C)CCC,154 ± 1